Calculated barriers for different R in [R]c1ccccn1 with hydroxyborane (addition) (electronic energies, gas phase; relative to separate molecules; lowest routes found; ±0.8 kcal/mol)

R = methoxymethyl: BO.COCc1ccccn1 → COCC1=NC(BO)C=CC1

barrier, kcal/mol
BO.CCc1ccccn1 → CCC1=NC(BO)C=CC1: 40.5
BO.Brc1ccccn1 → OBC1C=CCC(Br)=N1: 41.0
BO.COCc1ccccn1 → COCC1=NC(BO)C=CC1: 41.7
BO.FC(F)(F)Oc1ccccn1 → OBC1C=CCC(OC(F)(F)F)=N1: 41.8
BO.c1ccc(C2CC2)nc1 → OBC1C=CCC(C2CC2)=N1: 41.9
BO.ClCc1ccccn1 → OBC1C=CCC(CCl)=N1: 42.2
BO.CP(C)c1ccccn1 → CP(C)C1=NC(BO)C=CC1: 42.5
BO.FC(F)(F)c1ccccn1 → OBC1C=CCC(C(F)(F)F)=N1: 43.5
BO.O=[N+]([O-])c1ccccn1 → O=[N+]([O-])C1=NC(BO)C=CC1: 44.0